Substitution at carbon, calculated (gas phase, electronic energies; relative to the pair in contact; products in contact; closed-shell steps only; machine-learned potential, ±3 kJ/mol)

(reaction energy, barrier; kJ/mol)
C=[N+]([O-])[O-].COOC>>CC[N+](=O)[O-].CO[O-]  -18  150
C=[N+]([O-])[O-].COOC>>C=[N+]([O-])OC.CO[O-]  134  167
C=CC/C=C\[N+](=O)[O-].C=[N+]([O-])[O-]>>C=CC/C=C/O[N+](=C)[O-].O=N[O-]  24  196
C=CCN=C=N.C=[N+]([O-])[O-]>>C=CCC[N+](=O)[O-].N#C[NH-]  -100  233